Computed reactions and their energies (gas phase, no zero-point energy; products apart; from a machine-learned potential, ±0.6 kcal/mol)

reaction, reaction energy (kcal/mol)
C=C[C@H](Cl)[C@H]1N[C@@H]1C>>C=C/C=C1\NC1C.Cl  +21.9